Calculated reactions and barriers (gas phase, electronic energies; products apart; closed-shell steps only; from a machine-learned potential)

CP1CSS[N:4]=C1[CH2:3][CH2:2][CH3:1]>>CP1CSS[NH:4]C1=[CH2:3].[CH2:1]=[CH2:2]
broken C1–H5, C2–C3; formed N4–H5
energy change +147 ± 3 kJ/mol, Ea = 243 ± 3 kJ/mol

CCCC1=NS[S:1][CH2:2][P:3]1[CH3:4]>>CCCC1=NS[S:1][P:3]1[CH2:2][CH3:4]
broken S1–C2, P3–C4; formed S1–P3, C2–C4
energy change -65 ± 3 kJ/mol, Ea = 280 ± 3 kJ/mol

CC[CH2:1]C1=N[S:2][S:3]CP1C>>CC/[CH:1]=C(\N=[S:2])P(C)C[SH:3]
broken C1–H4, S2–S3; formed S3–H4
energy change +172 ± 9 kJ/mol, Ea = 286 ± 3 kJ/mol

CC[CH2:1]C1=[N:2]SSCP1C>>CC/[CH:1]=C1/P(C)CSS[NH:2]1
broken C1–H3; formed N2–H3
energy change +26 ± 3 kJ/mol, Ea = 292 ± 3 kJ/mol